Loss of propene: 6 computed examples (gas phase, electronic energies; products apart; closed-shell steps only)

barrier, reaction energy in kcal/mol
C=CC[C@](O)(S)S[C@H](N)F → C=CC.NC(F)SC(O)=S: 42.9 ± 0.7, +9.2 ± 0.7
CCC(C#CO)C(C)C → C=CC.CCC=C=CO: 56.2 ± 0.4, +17.4 ± 0.4
C=CC[C@]1(C)C[C@H]1[C@@H](O)CC → C=CC.CC[C@H](O)[C@@H]1C=C1C: 72.4 ± 0.4, +45.2 ± 0.4
CCCCC#N → C=C=N.C=CC: 72.8 ± 0.5, +50.8 ± 0.4
CCCP(C)C → C=CC.CPC: 76.4 ± 0.5, +28.2 ± 0.4
CCC[SiH3] → C=CC.[SiH4]: 79.4 ± 0.3, +30.1 ± 0.3